Calculated reactions, lowest barriers found (gas phase, no zero-point energy; reactants and products apart; closed-shell steps only; from a machine-learned potential)

Reactant: CC(C)O/C(CS)=N/N
Product: C=CC.NNC(=O)CS
Barrier: 46.0 ± 0.6 kcal/mol
Reaction energy: 7.5 ± 0.6 kcal/mol

Reactant: CC(C)O/C(CS)=N/N
Product: C=C(N=N)OC(C)C.S
Barrier: 50.8 ± 0.6 kcal/mol
Reaction energy: 31.5 ± 0.6 kcal/mol

Reactant: CC(C)O/C(CS)=N/N
Product: CC(C)O.N/N=C1/CS1
Barrier: 63.9 ± 0.6 kcal/mol
Reaction energy: 29.7 ± 0.6 kcal/mol

Reactant: CC(C)O/C(CS)=N/N
Product: CC(C)OC(CS)N=N
Barrier: 78.3 ± 0.6 kcal/mol
Reaction energy: 13.1 ± 0.6 kcal/mol


Reactant: CCC(CF)(CSC)ON
Product: CC/C(=C\SC)CF.NO
Barrier: 67.8 ± 0.7 kcal/mol
Reaction energy: 15.6 ± 0.7 kcal/mol

Reactant: CCC(CF)(CSC)ON
Product: C/C=C(/CF)CSC.NO
Barrier: 74.2 ± 0.7 kcal/mol
Reaction energy: 16.6 ± 0.7 kcal/mol

Reactant: CCC(CF)(CSC)ON
Product: CC/C(=C\F)CSC.NO
Barrier: 76.1 ± 0.7 kcal/mol
Reaction energy: 16.1 ± 0.7 kcal/mol


Reactant: COC#CPC.CSC(O)CO
Product: CO/C(=C\PC)OCC(O)SC
Barrier: 42.4 ± 0.8 kcal/mol
Reaction energy: -37.3 ± 0.8 kcal/mol

Reactant: COC#CPC.CSC(O)CO
Product: CO/C(=C\PC)OC(CO)SC
Barrier: 43.9 ± 0.9 kcal/mol
Reaction energy: -34.9 ± 0.8 kcal/mol

Reactant: COC#CPC.CSC(O)CO
Product: CO[C][C@@H](OC[C@@H](O)SC)PC
Barrier: 58.1 ± 0.9 kcal/mol
Reaction energy: 12.3 ± 0.8 kcal/mol


Reactant: C#C[C@@H]1OCCS[C@@]1(C)F
Product: C=C=CC(C)(F)SCC=O
Barrier: 51.4 ± 0.7 kcal/mol
Reaction energy: 0.5 ± 0.7 kcal/mol

Reactant: C#C[C@@H]1OCCS[C@@]1(C)F
Product: C#CC1OCCSC1=C.F
Barrier: 56.3 ± 0.7 kcal/mol
Reaction energy: 16.9 ± 0.7 kcal/mol

Reactant: C#C[C@@H]1OCCS[C@@]1(C)F
Product: C#CC1=C(C)SCCO1.F
Barrier: 56.7 ± 0.7 kcal/mol
Reaction energy: 6.6 ± 0.7 kcal/mol

Reactant: C#C[C@@H]1OCCS[C@@]1(C)F
Product: C=C=COCCSC(=C)F
Barrier: 67.8 ± 0.7 kcal/mol
Reaction energy: 22.7 ± 0.7 kcal/mol

Reactant: C#C[C@@H]1OCCS[C@@]1(C)F
Product: C#CC(OCCS)C(=C)F
Barrier: 76.4 ± 0.7 kcal/mol
Reaction energy: 24.1 ± 0.7 kcal/mol

Reactant: C#C[C@@H]1OCCS[C@@]1(C)F
Product: C#C/C(OCCS)=C(/C)F
Barrier: 78.5 ± 2.1 kcal/mol
Reaction energy: 18.4 ± 0.7 kcal/mol

Reactant: C#C[C@@H]1OCCS[C@@]1(C)F
Product: C#C[C@H](O)[C@](C)(F)SC=C
Barrier: 80.1 ± 0.7 kcal/mol
Reaction energy: 14.0 ± 0.7 kcal/mol

Reactant: C#C[C@@H]1OCCS[C@@]1(C)F
Product: C#C[C@H](OC=C)[C@](C)(F)S
Barrier: 83.1 ± 2.1 kcal/mol
Reaction energy: 19.7 ± 0.7 kcal/mol


Reactant: C=C(S)SN=C=C=N
Product: N#CC(=N)CC(=S)S
Barrier: 4.8 ± 0.6 kcal/mol
Reaction energy: -57.5 ± 0.6 kcal/mol

Reactant: C=C(S)SN=C=C=N
Product: C=C=S.N=CC#[N+][S-]
Barrier: 25.4 ± 0.6 kcal/mol
Reaction energy: 1.3 ± 0.6 kcal/mol

Reactant: C=C(S)SN=C=C=N
Product: CC(=S)SN=C=C=N
Barrier: 50.3 ± 0.6 kcal/mol
Reaction energy: -9.8 ± 0.6 kcal/mol

Reactant: C=C(S)SN=C=C=N
Product: C=C(S)S/N=C/C#N
Barrier: 68.3 ± 0.6 kcal/mol
Reaction energy: -39.8 ± 0.6 kcal/mol


Reactant: O=C1ONCS1
Product: N=CS.O=C=O
Barrier: 47.6 ± 2.1 kcal/mol
Reaction energy: -38.7 ± 0.4 kcal/mol

Reactant: O=C1ONCS1
Product: O=C1SC[NH+]1[O-]
Barrier: 53.8 ± 0.4 kcal/mol
Reaction energy: 40.7 ± 0.4 kcal/mol

Reactant: O=C1ONCS1
Product: C1NS1.O=C=O
Barrier: 55.8 ± 2.0 kcal/mol
Reaction energy: -18.4 ± 0.4 kcal/mol

Reactant: O=C1ONCS1
Product: O=C=[S+]CN[O-]
Barrier: 62.5 ± 2.1 kcal/mol
Reaction energy: 58.3 ± 2.1 kcal/mol

Reactant: O=C1ONCS1
Product: C=N.O=C1OS1
Barrier: 68.3 ± 2.1 kcal/mol
Reaction energy: 30.0 ± 0.4 kcal/mol


Reactant: CCC(Cl)N=C=O
Product: CC/C=N/C(=O)Cl
Barrier: 37.2 ± 0.5 kcal/mol
Reaction energy: 9.6 ± 0.5 kcal/mol

Reactant: CCC(Cl)N=C=O
Product: C/C=C/N=C=O.Cl
Barrier: 50.6 ± 0.5 kcal/mol
Reaction energy: 16.1 ± 0.5 kcal/mol

Reactant: CCC(Cl)N=C=O
Product: C/C=C\Cl.N#CO
Barrier: 63.2 ± 0.5 kcal/mol
Reaction energy: 42.2 ± 0.5 kcal/mol

Reactant: CCC(Cl)N=C=O
Product: C=C.O=C/N=C\Cl
Barrier: 72.2 ± 0.5 kcal/mol
Reaction energy: 44.8 ± 0.5 kcal/mol

Reactant: CCC(Cl)N=C=O
Product: OC1=NC(Cl)CC1
Barrier: 80.5 ± 0.5 kcal/mol
Reaction energy: -1.5 ± 0.5 kcal/mol

Reactant: CCC(Cl)N=C=O
Product: O=C1CCC(Cl)N1
Barrier: 89.6 ± 0.5 kcal/mol
Reaction energy: -14.2 ± 0.5 kcal/mol


Reactant: CC1=C(CN)NC1(C)C
Product: CC(C)=C(C)C(=N)CN
Barrier: 33.5 ± 0.6 kcal/mol
Reaction energy: -13.1 ± 0.7 kcal/mol

Reactant: CC1=C(CN)NC1(C)C
Product: C=C1NC(C)(C)C1=C.N
Barrier: 59.4 ± 0.6 kcal/mol
Reaction energy: 11.3 ± 0.6 kcal/mol

Reactant: CC1=C(CN)NC1(C)C
Product: CC1=C([CH-]N)[NH2+]C1(C)C
Barrier: 76.8 ± 0.6 kcal/mol
Reaction energy: 47.9 ± 0.6 kcal/mol